Computed reactions and their energies (electronic energies, gas phase; relative to separate molecules; machine-learned potential)

{
 "reactant": "C#CCCC#N.F",
 "reactions_kcal_mol": [
  {
   "product": "C#CCCC(=N)F",
   "reaction_energy": -3.8,
   "error": 0.5,
   "type": "addition"
  },
  {
   "product": "C=C(F)CCC#N",
   "reaction_energy": -27.5,
   "error": 0.5,
   "type": "addition"
  },
  {
   "product": "N#CCC/C=C/F",
   "reaction_energy": -23.9,
   "error": 0.5,
   "type": "addition"
  }
 ]
}

* * *

{
 "reactant": "COc1ccc(CC#N)cc1.F",
 "reactions_kcal_mol": [
  {
   "product": "COc1ccc(CC(=N)F)cc1",
   "reaction_energy": -4.2,
   "error": 0.8,
   "type": "addition"
  },
  {
   "product": "COC1=CC=C(CC#N)C(F)C1",
   "reaction_energy": 15.4,
   "error": 0.8,
   "type": "addition"
  },
  {
   "product": "COC1=CCC(F)(CC#N)C=C1",
   "reaction_energy": 18.0,
   "error": 0.8,
   "type": "addition"
  },
  {
   "product": "COC1=CC=C(CC#N)CC1F",
   "reaction_energy": 16.9,
   "error": 0.8,
   "type": "addition"
  }
 ]
}

* * *

{
 "reactant": "CCCC#N.F",
 "reactions_kcal_mol": [
  {
   "product": "CCCC(=N)F",
   "reaction_energy": -3.3,
   "error": 0.4,
   "type": "addition"
  },
  {
   "product": "CCC/C=N/F",
   "reaction_energy": 44.8,
   "error": 0.4,
   "type": "addition"
  }
 ]
}